Addition, calculated barrier and reaction energy (gas phase, electronic energies; relative to separate molecules; closed-shell steps only; ±0.6 kcal/mol)

(barrier, reaction energy; kcal/mol)
C=C(C)C(=S)S.CC(C=O)SCl>>C/C(=C/OCC(C)C(=S)S)SCl  39.9  -6.2
N#CCCl.c1cc[nH]c1>>ClC=C=NC1C=CNC1  51.2  31.0
N#CCCF.c1c[nH]cn1>>N=C(CCF)C1C=NC=N1  45.3  9.6
C#CCC#N.C=CC=C>>C=CC(C)C=C=CC#N  31.9  -26.7
C=C=CO.O=C=CC(O)Cl>>C=CC(O)C(=O)/C=C(\O)Cl  39.4  -51.8
CO.COCCC#N>>COCC/C=N/OC  85.3  27.6
C1=CCC=C1.CC(=O)NCC#N>>CC(=O)N(CC#N)C1CC=CC1  63.9  -14.1
N#CCc1ccccc1.NN>>N=C(Cc1ccccc1)NN  55.9  -17.0
C1=CCC=C1.CC(=O)NCC#N>>CC(=O)NCC(=N)C1C=CC=C1  33.8  -10.5
C#CCC#N.CO>>C#CCC(=N)OC  50.7  -17.4
CC(C)(C)CC#N.S>>CC(C)(C)CC(=N)S  49.3  -2.8
C=CO.N#CCOC(F)(F)F>>OCCN=C=COC(F)(F)F  53.0  10.5
N#CCCl.c1cc[nH]c1>>N#C[C@@H](Cl)[C@H]1C=CCN1  52.1  1.4
CNC.N#CC[SiH3]>>CN(C)C(=N)C[SiH3]  47.6  -12.7
C1=CCC=C1.CC#N>>N#CCC1C=CCC1  52.9  -18.2